Easiest reactions found, calculated (electronic energies, gas phase; products apart; closed-shell steps only; machine-learned potential)

Reactant: CC[C@H]1N[C@@H](C)CC(=O)[C@@H]1C
Product: C=C1O[C@H](C)N[C@H](CC)[C@H]1C
Barrier: 239 ± 3 kJ/mol
Reaction energy: 69 ± 3 kJ/mol

Reactant: CC[C@H]1N[C@@H](C)CC(=O)[C@@H]1C
Product: CCC(CC)NC(C)C=C=O
Barrier: 369 ± 3 kJ/mol
Reaction energy: 119 ± 3 kJ/mol

Reactant: CC[C@H]1N[C@@H](C)CC(=O)[C@@H]1C
Product: CCCC(C)C(=O)CC(C)=N
Barrier: 382 ± 9 kJ/mol
Reaction energy: 40 ± 3 kJ/mol

Reactant: CC[C@H]1N[C@@H](C)CC(=O)[C@@H]1C
Product: CC.C[C@H]1CC(=O)[C@H](C)C=N1
Barrier: 464 ± 3 kJ/mol
Reaction energy: 80 ± 3 kJ/mol

Reactant: CCCC=C=C(N)CN
Product: CCC/C=C/C1(N)CN1
Barrier: 212 ± 3 kJ/mol
Reaction energy: -3 ± 3 kJ/mol

Reactant: CCCC=C=C(N)CN
Product: CCC/C=C/C(=N)CN
Barrier: 214 ± 3 kJ/mol
Reaction energy: -76 ± 3 kJ/mol

Reactant: CCCC=C=C(N)CN
Product: NC/C(N)=C\C1CCC1
Barrier: 445 ± 3 kJ/mol
Reaction energy: -26 ± 3 kJ/mol

Reactant: [BH3-]C(C=[N+](C)C)CCO
Product: BC(CCO)CN(C)C
Barrier: 50 ± 3 kJ/mol
Reaction energy: -26 ± 3 kJ/mol

Reactant: [BH3-]C(C=[N+](C)C)CCO
Product: B.CN(C)C[C@H]1C[C@H]1O
Barrier: 268 ± 3 kJ/mol
Reaction energy: 122 ± 3 kJ/mol

Reactant: [BH3-]C(C=[N+](C)C)CCO
Product: BOCC/C=C\N(C)C.[H][H]
Barrier: 300 ± 3 kJ/mol
Reaction energy: -39 ± 3 kJ/mol

Reactant: [BH3-]C(C=[N+](C)C)CCO
Product: CN(C)/C=C\BCCO.[H][H]
Barrier: 341 ± 3 kJ/mol
Reaction energy: 18 ± 3 kJ/mol

Reactant: [BH3-]C(C=[N+](C)C)CCO
Product: [BH3-]C(C=[N+](C)C)CC=O.[H][H]
Barrier: 398 ± 3 kJ/mol
Reaction energy: 92 ± 3 kJ/mol

Reactant: [BH3-]C(C=[N+](C)C)CCO
Product: C=O.[BH3-]C(C)C=[N+](C)C
Barrier: 412 ± 3 kJ/mol
Reaction energy: 79 ± 3 kJ/mol